[1,2] shift of a group, calculated (gas phase, no zero-point energy; closed-shell steps only; machine-learned potential)

(barrier, reaction energy; kJ/mol)
CCSC(=N)[Si](C)(C)C>>CCS[C]N[Si](C)(C)C  126 ± 3  60 ± 3
FC(F)(Cl)OCP>>C=[PH2]OC(F)(F)Cl  245 ± 2  45 ± 2
CCPC(O)O>>CC[PH](O)=CO  246 ± 2  74 ± 2
CCC1CCNOC1>>CCC1CC[NH+]([O-])C1  257 ± 9  59 ± 2
N#CC=C1C=CC(=[N+]([O-])[O-])C=C1>>N#C[CH-]c1ccc(ON=O)cc1  347 ± 9  70 ± 4
Cn1[c-][n+](C)cc1CF>>C/N=C1\C=C(CF)N1C  364 ± 3  88 ± 3